Calculated reactions (electronic energies, gas phase; reactants and products apart; closed-shell steps only)

reactant: C=C=C(CN)[C:1](C)([NH2:2])[F:3]
product: C=C=C(CN)[C:1](C)=[NH:2].[FH:3]
bonds: broken C1-F3, N2-H4; formed F3-H4
barrier: 154 ± 3 kJ/mol
reaction energy: 39 ± 3 kJ/mol

reactant: CC(N)(F)[C:2](=C=[CH2:1])[CH2:3][NH2:4]
product: CC(N)(F)[C:2]#C[CH3:1].[CH2:3]=[NH:4]
bonds: broken C2-C3, N4-H5; formed C1-H5
barrier: 222 ± 3 kJ/mol
reaction energy: 95 ± 3 kJ/mol

reactant: C=C=[C:1](C(C)(N)F)[CH2:2][NH2:3]
product: C=C=[CH:1]C(C)(N)F.[CH2:2]=[NH:3]
bonds: broken C1-C2, N3-H4; formed C1-H4
barrier: 334 ± 3 kJ/mol
reaction energy: 95 ± 3 kJ/mol

reactant: CBC(C=N)[C:3](C)([O:2]C=[CH2:1])[CH3:4]
product: C([CH3:1])=[O:2].CBC(C=N)[C:3](C)=[CH2:4]
bonds: broken O2-C3, C4-H5; formed C1-H5
barrier: 189 ± 3 kJ/mol
reaction energy: 15 ± 3 kJ/mol

reactant: C=[CH:1][O:2]C(C)(C)C(C=N)[BH:3][CH3:4]
product: C=[CH:1][CH3:4].CC1(C)C(C=N)[BH:3][O:2]1
bonds: broken C1-O2, B3-C4; formed C1-C4, O2-B3
barrier: 322 ± 3 kJ/mol
reaction energy: -80 ± 3 kJ/mol

reactant: C=CO[C:1](C)([CH3:2])[CH:3](BC)C=N
product: C=CO/[C:1](C)=[C:3](\BC)C=N.[CH4:2]
bonds: broken C1-C2, C3-H4; formed C2-H4
barrier: 356 ± 3 kJ/mol
reaction energy: 48 ± 3 kJ/mol

reactant: COO/N=[CH:2]/[CH3:1].O=C(Br)P[NH:3]O
product: COO/N=[CH:2]/[N:3](O)PC(=O)Br.[CH4:1]
bonds: broken C1-C2, N3-H4; formed C1-H4, C2-N3
barrier: 491 ± 4 kJ/mol
reaction energy: 0 ± 4 kJ/mol

reactant: CSC1=C[O:1][N:2]1C
product: CS/C(C=[O:1])=[N:2]\C
bonds: broken O1-N2
barrier: 71 ± 2 kJ/mol
reaction energy: -238 ± 2 kJ/mol

reactant: C[CH:3](C)/C=C/[CH2:1][Br:2]
product: C[C:3](C)=CC=[CH2:1].[BrH:2]
bonds: broken C1-Br2, C3-H4; formed Br2-H4
barrier: 208 ± 2 kJ/mol
reaction energy: 66 ± 2 kJ/mol

reactant: CC(C)/[CH:1]=C/[CH2:2][Br:3]
product: CC(C)[CH:1](C=[CH2:2])[Br:3]
bonds: broken C2-Br3; formed C1-Br3
barrier: 225 ± 9 kJ/mol
reaction energy: 1 ± 2 kJ/mol

reactant: C[C:1]1=C(N)NC(=O)[PH:2]N1
product: C[CH:1]1N[P:2]=C([O-])[NH+]=C1N
bonds: broken P2-H3; formed C1-H3
barrier: 175 ± 3 kJ/mol
reaction energy: 81 ± 3 kJ/mol

reactant: CC1=C(N)[NH:1]C(=[O:2])PN1
product: CC1=C(N)[N:1]=C([OH:2])PN1
bonds: broken N1-H3; formed O2-H3
barrier: 182 ± 3 kJ/mol
reaction energy: 31 ± 3 kJ/mol

reactant: CC1=C([NH2:1])[NH:2]C(=O)PN1
product: CC1=C([NH3+:1])[N:2]=C([O-])PN1
bonds: broken N2-H3; formed N1-H3
barrier: 202 ± 3 kJ/mol
reaction energy: 165 ± 3 kJ/mol

reactant: CC1=C(N)[NH:1][C:2](=O)[PH:3][NH:4]1
product: CC(C(N)=[NH:1])=[NH:4].O=[C:2]=[PH:3]
bonds: broken N1-C2, P3-N4
barrier: 219 ± 3 kJ/mol
reaction energy: 118 ± 3 kJ/mol

reactant: CC1=C(N)[NH:1][C:2](=O)P[NH:3]1
product: C/C(C(N)=[NH:1])=[N:3]/P[CH:2]=O
bonds: broken N1-C2, N3-H4; formed C2-H4
barrier: 337 ± 3 kJ/mol
reaction energy: 96 ± 3 kJ/mol

reactant: COC1=C(C(C)C)N=[CH:1][CH2:2]1
product: COC1=[CH:2][CH2:1]N=C1C(C)C
bonds: broken C2-H3; formed C1-H3
barrier: 118 ± 3 kJ/mol
reaction energy: -33 ± 3 kJ/mol

reactant: CC(C)C1=[C:2](O[CH3:1])C[CH:3]=N1
product: CC(C)C1=N[CH2:3]C[C:2]12O[CH2:1]2
bonds: broken C1-H4; formed C1-C2, C3-H4
barrier: 319 ± 3 kJ/mol
reaction energy: 6 ± 3 kJ/mol

reactant: CC(C)C1=C([O:1]C)[CH2:2]C=N1
product: CC(C)c1[n-]c[cH:2]c1[OH+:1]C
bonds: broken C2-H3; formed O1-H3
barrier: 324 ± 3 kJ/mol
reaction energy: 225 ± 3 kJ/mol

reactant: COC1=C(C(C)C)[N:1]=[CH:2]C1
product: COC1=C(C(C)C)[NH:1][C:2]C1
bonds: broken C2-H3; formed N1-H3
barrier: 325 ± 3 kJ/mol
reaction energy: 144 ± 3 kJ/mol

reactant: CO[C:1]1=C([CH:2](C)C)[N:3]=[CH:4]C1
product: CO[C:1]12C[CH2:4][N:3]1C2=[C:2](C)C
bonds: broken C2-H5; formed C1-N3, C4-H5
barrier: 444 ± 3 kJ/mol
reaction energy: 182 ± 3 kJ/mol

reactant: C/[C:1](OCC=O)=[O+]\[BH2-:2]C
product: C[CH:1](OCC=O)O[BH:2]C
bonds: broken B2-H3; formed C1-H3
barrier: 61 ± 3 kJ/mol
reaction energy: -111 ± 3 kJ/mol

reactant: CC(C)(C(=N)[CH2:2][BH2:1])[CH2:3]C
product: CC(C)(C(=N)[CH3:2])[CH:3](C)[BH2:1]
bonds: broken B1-C2, C3-H4; formed B1-C3, C2-H4
barrier: 197 ± 3 kJ/mol
reaction energy: 12 ± 3 kJ/mol

reactant: CCC(C)(C)[C:3](=N)[CH2:2][BH2:1]
product: CCC(C)(C)[C:3](=N)[BH:1][CH3:2]
bonds: broken B1-H4, C2-C3; formed B1-C3, C2-H4
barrier: 205 ± 3 kJ/mol
reaction energy: -33 ± 3 kJ/mol

reactant: CC[C:3](C)([C:2](=N)C[BH2:1])[CH3:4]
product: CC[C:3](C)=[CH2:4].[NH+]#[C:2]C[BH3-:1]
bonds: broken C2-C3, C4-H5; formed B1-H5
barrier: 320 ± 3 kJ/mol
reaction energy: 212 ± 3 kJ/mol

reactant: BCC(=N)[C:1](C)([CH3:2])[CH2:3]C
product: BCC(=N)[CH:1](C)[CH2:2][CH2:3]C
bonds: broken C1-C3, C2-H4; formed C1-H4, C2-C3
barrier: 344 ± 3 kJ/mol
reaction energy: 3 ± 3 kJ/mol

reactant: BC[C:1](=N)[C:2](C)(CC)[CH3:3]
product: BC[CH:1]=N.CC[C:2](C)=[CH2:3]
bonds: broken C1-C2, C3-H4; formed C1-H4
barrier: 371 ± 9 kJ/mol
reaction energy: 109 ± 3 kJ/mol

reactant: C=C(C)C1=[CH:1]NCCC1=[CH2:2]
product: C=C(C)C1=C2CCN[CH:1]1[CH2:2]2
bonds: formed C1-C2
barrier: 330 ± 3 kJ/mol
reaction energy: 247 ± 3 kJ/mol

reactant: C=C(C)[C:3]([CH2:2]C(O)=[CH2:1])=[NH:4]
product: C=C(C)[C:3]#[N:4].OC([CH3:1])=[CH2:2]
bonds: broken C2-C3, N4-H5; formed C1-H5
barrier: 191 ± 3 kJ/mol
reaction energy: 35 ± 3 kJ/mol

reactant: C[C:3](C(=N)C[C:2](O)=[CH2:1])=[CH2:4]
product: C[C@@:3]12C(=N)C[C@:2]1(O)[CH2:1][CH2:4]2
bonds: formed C1-C4, C2-C3
barrier: 206 ± 9 kJ/mol
reaction energy: 52 ± 3 kJ/mol

reactant: C[C:3](C(=N)CC(=[CH2:1])[OH:2])=[CH2:4]
product: C[CH:3]1C(=N)CC(=[O:2])[CH2:1][CH2:4]1
bonds: broken O2-H5; formed C1-C4, C3-H5
barrier: 218 ± 3 kJ/mol
reaction energy: -111 ± 3 kJ/mol

reactant: C=C(CC(=N)[C:2](C)=[CH2:3])[OH:1]
product: C=C1CC(=N)[C:2](C)([CH3:3])[O:1]1
bonds: broken O1-H4; formed O1-C2, C3-H4
barrier: 245 ± 3 kJ/mol
reaction energy: -37 ± 3 kJ/mol

reactant: C=C(C)C(=N)CC(=[CH2:1])[OH:2]
product: C=C(C)C(=N)CC([CH3:1])=[O:2]
bonds: broken O2-H3; formed C1-H3
barrier: 247 ± 3 kJ/mol
reaction energy: -41 ± 3 kJ/mol

reactant: C[CH2:1][C:2](F)(C1=NSNOC1)[Br:3]
product: C/[CH:1]=[C:2](\F)C1=NSNOC1.[BrH:3]
bonds: broken C1-H4, C2-Br3; formed Br3-H4
barrier: 189 ± 3 kJ/mol
reaction energy: 85 ± 3 kJ/mol

reactant: CCC(F)(Br)C1=NS[NH:1][O:2][CH2:3]1
product: CCC(F)(Br)/C(N=S=[NH:1])=[CH:3]/[OH:2]
bonds: broken N1-O2, C3-H4; formed O2-H4
barrier: 199 ± 3 kJ/mol
reaction energy: -86 ± 3 kJ/mol

reactant: C[CH2:1][C:2](Br)(C1=NSNOC1)[F:3]
product: C/[CH:1]=[C:2](\Br)C1=NSNOC1.[FH:3]
bonds: broken C1-H4, C2-F3; formed F3-H4
barrier: 307 ± 3 kJ/mol
reaction energy: 54 ± 3 kJ/mol